Computed reactions, easiest found (electronic energies, gas phase; relative to separate molecules; ±0.9 kcal/mol)

Reactions of C=C/C=C/c1ccncc1.NN

| product | barrier (kcal/mol) | reaction energy (kcal/mol) | kind |
|---|---|---|---|
| C/C=C\C(NN)c1ccncc1 | 35.9 | -12.8 | addition |